Calculated reactions and barriers (gas phase, electronic energies; reactants and products apart; closed-shell steps only)

C/C(=C/[C:2]1(C)CC[CH2:3]1)[SH:1] → CC(/C=[C:2](\C)CC[CH3:3])=[S:1] (rearrangement): broken S1-H4, C2-C3; formed C3-H4; energy change -9.8 ± 0.6 kcal/mol; activation energy 44.8 ± 0.6 kcal/mol

C/C(=C/[C:2]1([CH3:3])CCC1)[SH:1] → CC(C=[C:2]1CCC1)=[S:1].[CH4:3] (loss of methane): broken S1-H4, C2-C3; formed C3-H4; energy change 15.1 ± 0.6 kcal/mol; activation energy 63.5 ± 0.6 kcal/mol

C/C(S)=[CH:1]/[C:2]1(C)CC[CH2:3]1 → CC(S)=[C:1]=[C:2](C)CC[CH3:3] (rearrangement): broken C1-H4, C2-C3; formed C3-H4; energy change 5.9 ± 0.6 kcal/mol; activation energy 108.7 ± 0.7 kcal/mol

CC(=C(\Cl)C(C)NO)/[CH:1]=[N:2]/[OH:3] → C/C(=C(\Cl)C(C)NO)[C:1]#[N:2].[OH2:3] (loss of water): broken C1-H4, N2-O3; formed O3-H4; energy change -30.9 ± 0.8 kcal/mol; activation energy 63.7 ± 0.8 kcal/mol

CC(/C=N/O)=C(\Cl)[CH:1](C)[NH:2][OH:3] → CC(/C=N/O)=C(\Cl)[C:1](C)=[NH:2].[OH2:3] (loss of water): broken C1-H4, N2-O3; formed O3-H4; energy change -26.7 ± 0.8 kcal/mol; activation energy 64.6 ± 0.8 kcal/mol

CC(N[OH:3])/[C:2](Cl)=[C:1](C)\C=N\O → C[C@@H]1N[O:3][C@:2]1(Cl)[C@@H:1](C)/C=N/O (rearrangement): broken O3-H4; formed C1-H4, C2-O3; energy change 9.4 ± 0.8 kcal/mol; activation energy 77.2 ± 0.8 kcal/mol

CC(=C(\Cl)[CH:2](NO)[CH3:3])/[CH:1]=N/O → CC(/C(Cl)=[CH:2]/NO)=[C:1]=NO.[CH4:3] (loss of methane): broken C1-H4, C2-C3; formed C3-H4; energy change 38.2 ± 0.8 kcal/mol; activation energy 82.6 ± 2.1 kcal/mol

C[C@@H]1N2CC[C@]1(O)[C@@H:1]([OH:2])[NH:3]C2 → C[C@@H]1N(C[NH2:3])CC[C@]1(O)[CH:1]=[O:2] (rearrangement): broken C1-N3, O2-H4; formed N3-H4; energy change 8.0 ± 0.8 kcal/mol; activation energy 38.4 ± 0.8 kcal/mol

O[C@H]1NC[N:3]2CC[C@@]1(O)[C@@H:2]2[CH3:1] → O[C@H]1NC[NH:3]CC[C@@]1(O)[CH:2]=[CH2:1] (rearrangement): broken C1-H4, C2-N3; formed N3-H4; energy change 16.3 ± 0.8 kcal/mol; activation energy 80.2 ± 0.8 kcal/mol

C[C@@H:1]1N2CC[C@:2]1([OH:3])[C@@H](O)NC2 → C[CH2:1]N1CC[C:2](=[O:3])C(O)NC1 (rearrangement): broken C1-C2, O3-H4; formed C1-H4; energy change 8.4 ± 0.8 kcal/mol; activation energy 81.2 ± 0.8 kcal/mol

C[C@@H]1N2CC[C@:1]1(O)[C@@H:2]([OH:3])NC2 → C[C@@H]1N(CN[CH:2]=[O:3])CC[C@H:1]1O (rearrangement): broken C1-C2, O3-H4; formed C1-H4; energy change -6.1 ± 0.8 kcal/mol; activation energy 86.9 ± 0.8 kcal/mol

C[C@@H]1N2CC[C@]1(O)[C@@H:1](O)[NH:2][CH2:3]2 → C[C@@H]1N([CH:3]=[NH:2])CC[C@]1(O)[CH2:1]O (rearrangement): broken C1-N2, C3-H4; formed C1-H4; energy change 0.2 ± 0.8 kcal/mol; activation energy 91.3 ± 2.1 kcal/mol

C[C@H]1[C@]2(O)CC[N:1]1[CH2:3][NH:2][C@@H]2O → C[C@H]1[C@@](O)([C@@H](O)[N:2]=[CH2:3])CC[NH:1]1 (rearrangement): broken N1-C3, N2-H4; formed N1-H4; energy change 8.9 ± 0.8 kcal/mol; activation energy 106.1 ± 0.8 kcal/mol

CCC(=N)C(/C=C\[CH3:2])=[CH2:1] → CCC(=N)/C(=C/C=[CH2:2])[CH3:1] ([1,5] hydrogen shift): broken C2-H3; formed C1-H3; energy change -4.1 ± 0.6 kcal/mol; activation energy 37.4 ± 0.6 kcal/mol

C=C(/C=C\C)[C:1](=[NH:2])[CH2:3]C → C=C(/C=C\C)[C:1]#[N:2].C[CH3:3] (loss of ethane): broken C1-C3, N2-H4; formed C3-H4; energy change 6.4 ± 0.6 kcal/mol; activation energy 101.3 ± 0.7 kcal/mol

C1C2N1N2[C:3]#[N:2].C[Si]1(C)SN[NH:1]1 → C[Si]1(C)SN[N:1]1[C:3](N1C2CN21)=[NH:2] (addition): broken N1-H4; formed N1-C3, H4-N2; energy change -30.7 ± 0.8 kcal/mol; activation energy 45.0 ± 0.9 kcal/mol

CC(c1ccncc1)([O-:1])[CH2:2]C#N → CC(c1ccncc1)([OH:1])[CH-:2]C#N ([1,3] hydrogen shift): broken C2-H3; formed O1-H3; energy change 6.6 ± 0.8 kcal/mol; activation energy 31.9 ± 0.8 kcal/mol

CC([O-])(c1ccncc1)[CH2:1][C:2]#[N:3] → CC([O-])(c1ccncc1)[CH2:1][N+:3]#[C-:2] ([1,2] shift of a group): broken C1-C2; formed C1-N3; energy change 22.8 ± 0.8 kcal/mol; activation energy 67.9 ± 0.8 kcal/mol

C[C:1]([O-])([c:2]1ccncc1)[CH2:3]C#N → C[C@H:1]([O-])[C@@H:3](C#N)[c:2]1ccncc1 (rearrangement): broken C1-C2, C3-H4; formed C1-H4, C2-C3; energy change 4.7 ± 0.8 kcal/mol; activation energy 78.5 ± 0.8 kcal/mol

N#C[CH2:3][C:1]([O-])(c1ccncc1)[CH3:2] → N#C[C@@H:3]([C@H:1]([O-])c1ccncc1)[CH3:2] (rearrangement): broken C1-C2, C3-H4; formed C1-H4, C2-C3; energy change 2.2 ± 0.8 kcal/mol; activation energy 86.8 ± 0.9 kcal/mol

C1CC([SH:1])CS1.OC[CH:2]1C(F)=[N:3]1 → OC[C@H:2](C(F)=[NH:3])[S:1][C@@H]1CCSC1 (two become one): broken S1-H4, C2-N3; formed S1-C2, H4-N3; energy change -55.4 ± 0.8 kcal/mol; activation energy 29.9 ± 0.9 kcal/mol

C1CC([SH:1])CS1.OCC1[N:2]=[C:3]1F → OC[C@H]1[NH:2][C@:3]1(F)[S:1][C@@H]1CCSC1 (addition): broken S1-H4; formed S1-C3, H4-N2; energy change -32.8 ± 0.8 kcal/mol; activation energy 41.3 ± 0.8 kcal/mol

NCC[O:3][N:2](CO)[CH3:1] → NCC[OH:3].OC[N:2]=[CH2:1] (fragmentation): broken C1-H4, N2-O3; formed O3-H4; energy change -14.7 ± 0.6 kcal/mol; activation energy 58.4 ± 0.6 kcal/mol

C[N:1]([CH2:2]O)[O:3]CCN → C/[N:1]=[CH:2]\O.NCC[OH:3] (fragmentation): broken N1-O3, C2-H4; formed O3-H4; energy change -25.4 ± 0.6 kcal/mol; activation energy 62.0 ± 0.6 kcal/mol

C[N:1]([CH2:2][OH:3])[O:4]CCN → C[N:1]([CH2:2][O:4]CCN)[OH:3] (rearrangement): broken N1-O4, C2-O3; formed N1-O3, C2-O4; energy change 0.6 ± 0.6 kcal/mol; activation energy 76.2 ± 0.6 kcal/mol

CN(CO)O[CH2:1][CH2:2][NH2:3] → CN(CO)O[CH:1]=[CH2:2].[NH3:3] (loss of ammonia): broken C1-H4, C2-N3; formed N3-H4; energy change 13.0 ± 0.6 kcal/mol; activation energy 77.4 ± 0.6 kcal/mol

CN(OCCN)[CH2:1][OH:2] → CN(OCCN)[CH:1]=[O:2].[H:3][H:4] (loss of hydrogen): broken C1-H3, O2-H4; formed H3-H4; energy change 15.4 ± 0.6 kcal/mol; activation energy 102.7 ± 0.6 kcal/mol